Easiest reactions found, calculated (gas phase, no zero-point energy; relative to separate molecules; products apart, ions in contact; machine-learned potential)

reaction, barrier, reaction energy (kcal/mol)
[O-]CCCC(Cl)CO>>O/C=C/CCCO.[Cl-]  20.2 ± 0.6  -20.0 ± 0.6
[O-]CCCC(Cl)CO>>OC[CH-]CC(Cl)CO  50.3 ± 0.6  22.6 ± 0.6
[O-]CCCC(Cl)CO>>O[CH-]CCC(Cl)CO  72.8 ± 0.6  39.9 ± 0.6
O=C=CN([SiH3])C/N=C\S>>O=C1CN([SiH3])CN1C=S  27.2 ± 0.6  -43.0 ± 0.6
O=C=CN([SiH3])C/N=C\S>>C=NC(S)C(=O)/C=N/[SiH3]  42.2 ± 0.8  -7.0 ± 0.6
O=C=CN([SiH3])C/N=C\S>>O=C(S)C1C=NCN1[SiH3]  44.9 ± 0.6  -33.4 ± 0.6
O=C=CN([SiH3])C/N=C\S>>C=NC[SH+][SiH2][N-]C=C=O  58.4 ± 0.6  33.2 ± 0.6
CC(Cl)CCC[O-]>>CC1CCCO1.[Cl-]  5.9 ± 0.5  -38.8 ± 0.5
CC(Cl)CCC[O-]>>C=CCCCO.[Cl-]  11.9 ± 0.5  -26.4 ± 0.5
CC(Cl)CCC[O-]>>C[C-](Cl)CCCO  13.7 ± 0.5  12.6 ± 0.5
CC(Cl)CCC[O-]>>C/C=C/CCO.[Cl-]  14.0 ± 0.5  -29.5 ± 0.5
CC(Cl)CCC[O-]>>CC(Cl)C[CH-]CO  42.8 ± 0.5  26.1 ± 0.5
CC(S)=C=C(N)S>>CC#CC(N)=S.S  29.5 ± 0.5  3.7 ± 0.5
CC(S)=C=C(N)S>>C/C(S)=C\C(N)=S  30.7 ± 0.5  -29.3 ± 0.5
CC(S)=C=C(N)S>>CC(S)=C=C([NH3+])[S-]  32.9 ± 0.5  20.5 ± 0.5
CC(S)=C=C(N)S>>CC(=S)/C=C(/N)S  35.2 ± 0.5  -20.6 ± 0.5
CC(S)=C=C(N)S>>CC#CC(=N)S.S  37.7 ± 0.5  14.3 ± 0.5
CC(S)=C=C(N)S>>C/C(S)=C\C(=N)S  45.9 ± 0.5  -18.9 ± 0.5
CSC1(F)CO1.OC1NC=C1P>>CS[C@@](O)(F)C[C@@]1(P)C=N[C@H]1O  42.5 ± 0.9  -48.6 ± 0.8
CC/C=C(\O)S>>CCC=C=S.O  44.2 ± 0.4  16.0 ± 0.4
CC/C=C(\O)S>>CCCC(O)=S  46.8 ± 0.4  -15.2 ± 0.4
CC/C=C(\O)S>>CCC=C=O.S  51.5 ± 0.4  14.2 ± 0.4
CC/C=C(\O)S>>CCCC(=O)S  56.7 ± 0.4  -17.6 ± 0.4
CC/C=C(\O)S>>C.C=CC(=O)S  62.8 ± 0.4  3.9 ± 0.4
C#CNC(=C)O.COSC#CCl>>C#CNC(=C)O/C(Cl)=C/SOC  43.9 ± 0.8  -32.5 ± 0.8
CC(=O)NC(Cl)CCC[O-]>>CC(=O)NC1CCCO1.[Cl-]  6.8 ± 0.7  -57.4 ± 0.7
CC(=O)NC(Cl)CCC[O-]>>CC(=O)N/C=C/CCO.[Cl-]  9.2 ± 0.7  -50.7 ± 0.7
CC(=O)NC(Cl)CCC[O-]>>CC(=O)N[C-](Cl)CCCO  11.2 ± 0.7  5.5 ± 0.7